Lowest calculated barriers found (gas phase, electronic energies; ±0.02 eV)

# C=C(O)C(=O)CS

| product | barrier (eV) | reaction energy (eV) | kind |
|---|---|---|---|
| C=C(O)C1(O)CS1 | 1.81 | 0.61 |  |
| O=C1CC1(O)CS | 1.90 | 1.39 |  |
| CC1(O)SCC1=O | 2.44 | -0.06 |  |
| CC(=O)C(=O)CS | 2.87 | -0.22 | [1,3] hydrogen shift |

# C/N=C(N)/C(C)=C(/C)O

| product | barrier (eV) | reaction energy (eV) | kind |
|---|---|---|---|
| CN/C(N)=C(/C)C(C)=O | 0.11 | -0.10 | [1,5] hydrogen shift |
| C=C(O)/C(C)=C(/N)NC | 3.19 | 0.86 | [1,5] hydrogen shift |